Easiest reactions found, calculated (electronic energies, gas phase; relative to separate molecules; closed-shell steps only; machine-learned potential)

C/C=C1\CON1.CO/C=N/O

| product | barrier (kJ/mol) | reaction energy (kJ/mol) | kind |
|---|---|---|---|
| CO[C@H](NO)[C@@H](C)C1=NOC1 | 89 ± 3 | -95 ± 3 | addition |
| CO[C@H](NO)[C@H](C)C1=NOC1 | 93 ± 3 | -100 ± 3 | addition |
| CC[C@]1([C@@H](N=O)OC)CON1 | 159 ± 3 | -23 ± 3 | addition |
| CCC1(O/N=C/OC)CON1 | 167 ± 3 | -101 ± 3 | addition |

C#CCCC(=O)NCC1CCC1

| product | barrier (kJ/mol) | reaction energy (kJ/mol) | kind |
|---|---|---|---|
| C#CC/C=C(/[O-])[NH2+]CC1CCC1 | 339 ± 4 | 181 ± 4 | [1,3] hydrogen shift |

O=C(C(=S)Cl)C1=NCSS1

| product | barrier (kJ/mol) | reaction energy (kJ/mol) | kind |
|---|---|---|---|
| [O-]/C(C(=[SH+])Cl)=C1\N=CSS1 | 206 ± 3 | 125 ± 3 | [1,6] hydrogen shift |
| O=C=C1SSCN1C(=S)Cl | 242 ± 9 | 38 ± 3 | [1,3] shift of a group |
| [O-]/C(C(=S)Cl)=C1/N=CS[SH+]1 | 245 ± 3 | 148 ± 3 | hydrogen shift |
| O=C(C(=S)Cl)C(=S)/N=C\S | 292 ± 3 | 66 ± 3 |  |